Calculated relative energies of isomers, kJ/mol (gas phase, electronic energies; best shapes found; from a machine-learned potential, ±1.8 kJ/mol)

| isomer | energy |
|---|---|
| C=C(C)C1(CC)C=NN=C1O | 0 |
| C=C(C)C1(CC)CN=NC1=O | 10 |
| CC[C@]12C=NN(C[C@H]1C)C2=O | 16 |

| isomer | energy |
|---|---|
| C=CC=C=NC | 0 |
| C=N[C]/C=C\C | 92 |
| C/N=C1C=C/1C | 96 |
| CCN=C1C=C1 | 115 |
| C=NC1=CC1C | 120 |